Calculated start, saddle point and product (electronic energies, gas phase; ±0.6 kcal/mol)

CC(=C=NCCl)C(C)F → C=CC(C)=C=NCCl.F (loss of hydrogen fluoride)

Start (Å)
C -1.6 0.6 -0.9
C -0.3 0.2 -0.2
C 0.2 -1.0 -0.4
N 0.7 -2.1 -0.7
C 0.4 -3.2 0.1
Cl 1.9 -3.7 1.1
C 0.4 1.1 0.7
C 0.7 2.5 0.1
F -0.4 1.3 1.9
H -1.4 1.4 -1.6
H -2.3 1.0 -0.1
H -2.1 -0.2 -1.4
H -0.4 -3.0 0.9
H 0.2 -4.0 -0.5
H 1.3 0.7 1.0
H 1.2 3.1 0.9
H 1.3 2.4 -0.8
H -0.3 3.0 -0.1

Saddle point (Å), 54.5 kcal/mol above the start
C -1.0 0.6 -1.6
C 0.1 0.2 -0.6
C 0.4 -1.0 -0.4
N 0.8 -2.2 -0.2
C 0.3 -3.2 0.7
Cl 1.6 -3.9 1.6
C 0.6 1.2 0.3
C 0.3 2.6 0.2
F -0.8 1.2 1.9
H -0.6 1.3 -2.3
H -1.9 1.0 -1.1
H -1.3 -0.3 -2.1
H -0.4 -2.7 1.4
H -0.2 -3.9 0.1
H 1.4 0.8 1.0
H 1.1 3.2 0.6
H -0.2 2.9 -0.7
H -0.5 2.3 1.1

Product (Å), +7.0 kcal/mol from the start
C -0.9 0.6 -1.5
C 0.2 0.2 -0.6
C 0.5 -1.1 -0.4
N 0.9 -2.2 -0.4
C 0.3 -3.1 0.6
Cl 1.6 -3.8 1.7
C 0.9 1.2 0.2
C 0.6 2.5 0.1
F -1.7 1.4 1.9
H -0.6 1.3 -2.3
H -1.8 1.1 -1.0
H -1.3 -0.3 -2.0
H -0.4 -2.6 1.2
H -0.1 -3.9 0.1
H 1.7 0.9 0.8
H 1.1 3.3 0.7
H -0.2 2.9 -0.5
H -0.9 1.7 1.5

Changing bonds at start, saddle and product (Å; atoms numbered as listed): C7–F9 1.40, 2.15, 3.14; C8–H18 1.09, 1.22, 2.22; F9–H18 2.61, 1.42, 0.93


CP1NCCC1(C)N → C=PC(C)(N)CCN

Start (Å)
C 0.6 1.5 -1.6
P -0.0 -0.2 -1.5
N 1.4 -1.1 -1.0
C 1.5 -1.3 0.4
C 0.6 -0.3 1.1
C -0.7 -0.1 0.3
C -1.5 1.1 0.6
N -1.4 -1.4 0.4
H -0.2 2.2 -1.8
H 1.2 1.8 -0.8
H 1.3 1.5 -2.5
H 1.4 -1.9 -1.6
H 2.5 -1.2 0.7
H 1.2 -2.3 0.7
H 0.4 -0.6 2.1
H 1.1 0.7 1.2
H -2.4 1.2 0.0
H -0.9 2.0 0.5
H -1.8 1.0 1.7
H -2.2 -1.4 -0.2
H -1.8 -1.5 1.4

Saddle point (Å), 54.7 kcal/mol above the start
C 0.6 1.5 -1.7
P -0.3 -0.0 -1.5
N 1.3 -0.8 -1.1
C 1.5 -1.1 0.3
C 0.6 -0.1 1.0
C -0.7 -0.1 0.3
C -1.6 1.0 0.8
N -1.3 -1.4 0.5
H 0.3 2.0 -2.6
H 0.7 2.2 -0.9
H 1.6 0.3 -1.5
H 1.6 -1.6 -1.8
H 2.6 -1.0 0.5
H 1.2 -2.1 0.5
H 0.5 -0.4 2.1
H 1.1 0.9 1.0
H -2.5 1.0 0.3
H -1.1 2.0 0.7
H -1.8 0.9 1.9
H -2.2 -1.5 -0.1
H -1.7 -1.5 1.5

Product (Å), +32.4 kcal/mol from the start
C -0.1 1.8 -1.8
P -0.7 0.3 -1.6
N 1.7 -1.1 -1.1
C 1.6 -1.2 0.4
C 0.7 -0.1 0.9
C -0.7 -0.1 0.2
C -1.6 1.0 0.9
N -1.3 -1.4 0.3
H -0.1 2.3 -2.7
H 0.2 2.4 -0.9
H 2.3 -0.3 -1.4
H 2.1 -2.0 -1.5
H 2.5 -1.1 0.9
H 1.1 -2.1 0.6
H 0.5 -0.2 1.9
H 1.1 0.9 0.7
H -2.6 1.1 0.4
H -1.1 2.0 0.8
H -1.7 0.7 1.9
H -2.2 -1.5 -0.2
H -1.5 -1.6 1.3

Changing bonds at start, saddle and product (Å; atoms numbered as listed): C1–H11 1.09, 1.58, 3.26; P2–N3 1.71, 1.88, 2.79; N3–H11 2.99, 1.23, 1.01


C[C@@H]1C[C@H](C)C(=O)S1 → CC(=C=O)CC(C)S

Start (Å)
C -0.0 -1.1 -2.4
C -0.5 -0.2 -1.3
C 0.6 0.2 -0.3
C -0.1 0.7 1.0
C 0.8 0.7 2.2
C -1.3 -0.1 1.2
O -1.9 -0.3 2.2
S -1.8 -0.9 -0.4
H 0.4 -2.0 -2.0
H 0.8 -0.6 -3.0
H -0.8 -1.3 -3.1
H -0.8 0.8 -1.7
H 1.1 -0.8 0.0
H 1.3 0.8 -0.7
H -0.5 1.7 0.8
H 1.6 1.4 2.1
H 0.2 1.1 3.1
H 1.1 -0.3 2.5

Saddle point (Å), 69.0 kcal/mol above the start
C -0.2 -1.4 -1.9
C -0.5 0.0 -1.4
C 0.6 0.6 -0.4
C 0.0 0.5 1.0
C 1.0 0.8 2.1
C -1.0 -0.4 1.2
O -1.5 -1.0 2.1
S -2.1 0.1 -0.6
H -0.1 -2.1 -1.0
H 0.8 -1.5 -2.4
H -1.0 -1.8 -2.5
H -0.5 0.7 -2.3
H 1.5 -0.0 -0.5
H 0.8 1.6 -0.7
H -1.3 1.0 0.5
H 1.4 1.8 2.0
H 0.5 0.8 3.1
H 1.8 0.1 2.1

Product (Å), +35.4 kcal/mol from the start
C -0.4 -1.4 -1.5
C -0.6 0.1 -1.4
C 0.4 0.7 -0.3
C 0.3 0.2 1.1
C 1.5 0.5 2.0
C -0.7 -0.5 1.6
O -1.5 -1.2 2.1
S -2.3 0.4 -0.9
H -0.7 -2.0 -0.6
H 0.6 -1.6 -1.8
H -1.0 -1.8 -2.3
H -0.4 0.6 -2.3
H 1.4 0.5 -0.7
H 0.3 1.8 -0.3
H -2.2 1.7 -0.8
H 1.6 1.6 2.0
H 1.3 0.2 3.0
H 2.4 0.1 1.6

Bond lengths, start to saddle to product (Å; atoms in order): C4–H15 1.10, 1.54, 3.54; C6–S8 1.78, 2.23, 3.15; S8–H15 3.15, 1.61, 1.34